Computed reactions, easiest found (gas phase, no zero-point energy; reactants and products apart)

CN/C=N/CCCl
- C/N=C/NCCCl: activation energy 48.8 ± 0.5 kcal/mol   ΔE = -0.3 ± 0.5 kcal/mol
- C=C/N=C/NC.Cl: activation energy 59.2 ± 0.5 kcal/mol   ΔE = 15.1 ± 0.5 kcal/mol
- CN(C=N)CCCl: activation energy 76.7 ± 0.5 kcal/mol   ΔE = 0.6 ± 0.5 kcal/mol
CSC#CC(=O)C(C)(N)O
- CC(N)=O.CSC=C=C=O: activation energy 36.5 ± 0.7 kcal/mol   ΔE = -2.5 ± 0.7 kcal/mol
- CSC#CC(=O)C(C)=O.N: activation energy 39.9 ± 0.7 kcal/mol   ΔE = 12.3 ± 0.7 kcal/mol
- CSC#CC(=O)C(C)=N.O: activation energy 58.5 ± 0.7 kcal/mol   ΔE = 13.5 ± 0.7 kcal/mol
- COC(=C=C=S)C(C)(N)O: activation energy 70.1 ± 0.8 kcal/mol   ΔE = 9.7 ± 0.7 kcal/mol
- CC(N)(O)C(O)=C=C1CS1: activation energy 72.5 ± 0.7 kcal/mol   ΔE = 14.4 ± 0.7 kcal/mol
CC[C@@H](C)[C@H](O)[SiH3]
- CCC(C)C[SiH2]O: activation energy 53.7 ± 0.5 kcal/mol   ΔE = -45.7 ± 0.5 kcal/mol
- CCC(C)C=[SiH2].O: activation energy 64.9 ± 0.5 kcal/mol   ΔE = 25.5 ± 0.5 kcal/mol
- CC/C(C)=C\[SiH3].O: activation energy 66.2 ± 0.5 kcal/mol   ΔE = 4.3 ± 0.5 kcal/mol
- CCCC.O=C[SiH3]: activation energy 91.0 ± 0.5 kcal/mol   ΔE = 18.6 ± 0.5 kcal/mol
BC1CCN=C1C
- [BH3-]C1CC=[N+]=C1C: activation energy 39.6 ± 0.5 kcal/mol   ΔE = 19.3 ± 0.5 kcal/mol
- CC1=NCCBC1: activation energy 45.8 ± 0.5 kcal/mol   ΔE = -11.7 ± 0.5 kcal/mol
- BC1=C(C)NCC1: activation energy 66.8 ± 0.5 kcal/mol   ΔE = -8.2 ± 0.5 kcal/mol
- BC1CCNC1=C: activation energy 71.0 ± 0.5 kcal/mol   ΔE = 9.0 ± 0.5 kcal/mol
- B/C=C(C)\N=C/C: activation energy 84.6 ± 0.5 kcal/mol   ΔE = 10.6 ± 0.5 kcal/mol
CCC1(N)NC1=O
- CCC(=[NH2+])C(=N)[O-]: activation energy 4.3 ± 0.5 kcal/mol   ΔE = -11.8 ± 0.5 kcal/mol
- CCC(=N)N.[C-]#[O+]: activation energy 29.2 ± 0.5 kcal/mol   ΔE = -24.3 ± 0.5 kcal/mol
- CCC1([NH3+])N=C1[O-]: activation energy 42.1 ± 0.5 kcal/mol   ΔE = 23.5 ± 0.5 kcal/mol
- CCC(=O)C(=N)N: activation energy 59.5 ± 0.5 kcal/mol   ΔE = -31.1 ± 0.5 kcal/mol
CC=C=CNC.CN(Br)CN
- C/C=C(\[CH-]NC)[NH2+]CN(C)Br: activation energy 32.7 ± 0.8 kcal/mol   ΔE = 24.2 ± 0.8 kcal/mol
- C/C=C(/[CH-][NH2+]C)C(N)N(C)Br: activation energy 72.2 ± 0.8 kcal/mol   ΔE = 19.1 ± 0.8 kcal/mol
C=C(N)SC(=O)Cl
- C=C1NC(=O)S1.Cl: activation energy 36.9 ± 0.5 kcal/mol   ΔE = 7.2 ± 0.5 kcal/mol
- NC(=S)CC(=O)Cl: activation energy 39.4 ± 0.5 kcal/mol   ΔE = -15.1 ± 0.5 kcal/mol
- C=C=N.OC(=S)Cl: activation energy 41.1 ± 0.5 kcal/mol   ΔE = 36.8 ± 0.5 kcal/mol
- C=C(N)OC(=S)Cl: activation energy 50.1 ± 0.5 kcal/mol   ΔE = 19.0 ± 0.5 kcal/mol
- C=C(N)SCl.[C-]#[O+]: activation energy 63.5 ± 0.5 kcal/mol   ΔE = 14.8 ± 0.5 kcal/mol
- NC1(CCl)SC1=O: activation energy 66.5 ± 0.5 kcal/mol   ΔE = 10.6 ± 0.5 kcal/mol
- N=C1COC(Cl)S1: activation energy 88.5 ± 0.5 kcal/mol   ΔE = 8.3 ± 0.5 kcal/mol
- N=C1CS1.O=CCl: activation energy 88.6 ± 2.1 kcal/mol   ΔE = 32.3 ± 0.5 kcal/mol
BrC12CC1=N2.CC(=N)P
- CC(=N)PC1CC(Br)=N1: activation energy 3.2 ± 0.7 kcal/mol   ΔE = -73.4 ± 0.6 kcal/mol